Computed reactions and their energies (gas phase, electronic energies; products apart; ±0.6 kcal/mol)

C[Si](C)(C)ON1CC1

| product | reaction energy (kcal/mol) |
|---|---|
| C[Si](C)(C)[N+]1([O-])CC1 | 29.5 |
| C/C=N/O[Si](C)(C)C | -24.9 |
| C=NCO[Si](C)(C)C | -42.6 |
| CO[Si](C)(C)N1CC1 | -39.3 |
| C1=NC1.C[Si](C)(C)O | -9.8 |

C=CC(Cl)(NS)ONC

| product | reaction energy (kcal/mol) |
|---|---|
| C=C/C(=N/S)ONC.Cl | 11.2 |
| C=C=C(NS)ONC.Cl | 37.6 |
| C/C=C(/Cl)NS.CN=O | 23.5 |
| C=CC(O)(Cl)NS.C=N | -16.2 |